Calculated relative energies of isomers, kcal/mol (electronic energies, gas phase; best shapes found; machine-learned potential)

| isomer | energy |
|---|---|
| CC1COC/C1=C/CCO | 0.0 |
| OCCC1C=COCCC1 | 1.2 ± 0.4 |
| C=CCOC/C=C/CCO | 21.8 ± 0.4 |

---

| isomer | energy |
|---|---|
| CN/C(=C\C(C)=N)C(C)(C)C | 0.0 |
| CNC(=C=C(C)N)C(C)(C)C | 12.8 ± 0.8 |
| CNC1=[C-]C(C)([NH3+])CC1(C)C | 55.1 ± 0.8 |

---

| isomer | energy |
|---|---|
| C=CC/C(N)=C/NC=S | 0.0 |
| C=CC/C(N)=C/N=C/S | 7.3 ± 0.6 |
| C=CCC(=N)/C=N\CS | 19.1 ± 0.6 |

---

| isomer | energy |
|---|---|
| O=COCC(=O)O | 0.0 |
| O=C1COC(O)O1 | 8.1 ± 0.3 |
| O=COC(=O)CO | 13.4 ± 0.3 |

---

| isomer | energy |
|---|---|
| C=CC(Br)OC/C=C/C(C)=O | 0.0 |
| C=CC(Br)OC/C=C/C(=C)O | 9.3 ± 0.8 |
| C=CC(Br)OCC=C=C(C)O | 26.1 ± 0.8 |

---

| isomer | energy |
|---|---|
| CC=C=CC/N=C\Br | 0.0 |
| C#C[C@H](C)[C@H](Br)N=C | 3.8 ± 0.6 |
| C=N[C@]1(Br)C(=C)[C@@H]1C | 8.8 ± 0.6 |